Computed activation energies (gas phase, electronic energies; relative to separate molecules; machine-learned potential)

S=[N:1]C1([SH:2])CCC1 → S=[NH+:1]C1([S-:2])CCC1 ([1,3] hydrogen shift): broken S2–H3; formed N1–H3; activation energy 26 ± 2 kcal/mol

C1CC([N:2]=[S:1])([SH:3])C1 → C1CC2(C1)[N:2]([SH:1])[S:3]2 (rearrangement): broken S3–H4; formed S1–H4, N2–S3; activation energy 30 ± 2 kcal/mol

S[C:2]1(N=[S:1])CC[CH2:3]1 → S[C:2]1=N[S:1][CH2:3]CC1 ([1,3] shift of a group): broken C2–C3; formed S1–C3; activation energy 33 ± 2 kcal/mol

S[C:3]1([N:2]=[S:1])CC[CH2:4]1 → S[C:3]12CC[CH2:4][N:2]1[S:1]2 (rearrangement): broken C3–C4; formed S1–C3, N2–C4; activation energy 39 ± 2 kcal/mol

C1C[C:2](N=[S:1])([SH:3])C1 → C1C[C:2](=N[S:1][SH:3])C1 ([1,3] shift of a group): broken C2–S3; formed S1–S3; activation energy 40 ± 2 kcal/mol

S=N[C:1]1([SH:2])CC[CH2:3]1 → S=N[C:1](CC[CH3:3])=[S:2] (rearrangement): broken C1–C3, S2–H4; formed C3–H4; activation energy 66 ± 2 kcal/mol

C(=[NH:1])[C:2]1([CH:3]=[NH:4])CCO1 → C(/[NH2:1])=[C:2]1/CCO1.[CH:3]#[N:4] (loss of hydrogen cyanide): broken C2–C3, N4–H5; formed N1–H5; activation energy 36 ± 1 kcal/mol

N=C[C:1]1(C=N)[CH2:2][CH2:3][O:4]1 → N=C[C:1](C=N)=[O:4].[CH2:2]=[CH2:3] (retro-[2+2] cycloaddition): broken C1–C2, C3–O4; activation energy 62 ± 1 kcal/mol

N=C[C:2]1([CH:1]=N)CC[O:3]1 → N=C[C:2](CC[OH:3])=[C:1]=N (rearrangement): broken C1–H4, C2–O3; formed O3–H4; activation energy 73 ± 1 kcal/mol

N=C[C:1]1([CH:2]=[NH:3])CCO1 → N=C[CH:1]1CCO1.[CH:2]#[N:3] (loss of hydrogen cyanide): broken C1–C2, N3–H4; formed C1–H4; activation energy 82 ± 1 kcal/mol

CC[CH2:4]/C=[C:3](/N)C[N:2]=[CH2:1] → CC/[CH:4]=C\[C:3]1(N)C[N:2]1[CH3:1] (rearrangement): broken C4–H5; formed C1–H5, N2–C3; activation energy 45 ± 1 kcal/mol

C=NC/C([NH2:1])=[CH:2]\CCC → C=NCC(=[NH:1])[CH2:2]CCC ([1,3] hydrogen shift): broken N1–H3; formed C2–H3; activation energy 66 ± 1 kcal/mol

C=NC/C([NH2:1])=[CH:2]\CCC → C=NC/C([NH3+:1])=[C-:2]\CCC ([1,3] hydrogen shift): broken C2–H3; formed N1–H3; activation energy 73 ± 1 kcal/mol

N/[N:4]=C(\CC=O)[N:3]([SiH3])[CH2:2][NH2:1] → N[NH:4]/C(CC=O)=[N:3]/[SiH3].[NH:1]=[CH2:2] (fragmentation): broken N1–H5, C2–N3; formed N4–H5; activation energy 38 ± 1 kcal/mol

NCN(/C(C[CH:2]=[O:3])=N/N)[SiH3:1] → NC[N+](/C(C[CH2:2][OH:3])=N/N)=[SiH-:1] (rearrangement): broken Si1–H4, Si1–H5; formed C2–H5, O3–H4; activation energy 56 ± 1 kcal/mol

N/N=[C:4](\CC=O)[N:3]([SiH3])[CH2:2][NH2:1] → N/N=[C:4](\CC=O)[NH2:1].[SiH3][N:3]=[CH2:2] (fragmentation): broken N1–C2, N3–C4; formed N1–C4; activation energy 58 ± 1 kcal/mol

NCN([SiH3])/[C:1](CC=O)=N/[NH2:2] → NCN([SiH3])[CH:1](CC=O)N=[NH:2] ([1,3] hydrogen shift): broken N2–H3; formed C1–H3; activation energy 97 ± 1 kcal/mol

C[C:1](S)(/[N:2]=[C:3](/C(=O)F)[F:4])[NH:5]N → C/[C:1](S)=[N:5]/N.O=C(F)[C:3]#[N:2].[FH:4] (fragmentation): broken C1–N2, C3–F4, N5–H6; formed F4–H6; activation energy 35 ± 1 kcal/mol

C[C:1](NN)([SH:2])/[N:3]=C(\F)C(=O)F → C[C:1](NN)=[S:2].O=C(F)C(F)=[NH:3] (fragmentation): broken C1–N3, S2–H4; formed N3–H4; activation energy 42 ± 1 kcal/mol

C[C:1](S)(/N=[C:2](\F)C(=O)F)[NH:3][NH2:4] → C/[C:1](S)=N\[CH:2](F)C(=O)F.[NH:3]=[NH:4] (fragmentation): broken C1–N3, N4–H5; formed C2–H5; activation energy 48 ± 1 kcal/mol

NN[C:2](/N=C(\F)C(=O)F)([CH3:1])[SH:3] → NN[C:2](/N=C(\F)C(=O)F)=[S:3].[CH4:1] (loss of methane): broken C1–C2, S3–H4; formed C1–H4; activation energy 76 ± 1 kcal/mol

FCSC[OH:3].N=C(SBr)[C:2]#[CH:1] → N=C(SBr)[C:2](=[CH2:1])[O:3]CSCF (addition): broken O3–H4; formed C1–H4, C2–O3; activation energy 51 ± 1 kcal/mol

BrSC(C#[CH:1])=[NH:2].OCS[CH2:3]F → OCS[CH:3](F)[CH:1]=C=C(SBr)[NH2:2] (addition): broken C3–H4; formed C1–C3, N2–H4; activation energy 61 ± 1 kcal/mol

FCS[CH2:4][OH:3].N=C(SBr)[C:2]#[CH:1] → N=C(SBr)/[C:2](=[CH:1]/[OH:3])[CH2:4]SCF (two become one): broken O3–C4; formed C1–O3, C2–C4; activation energy 68 ± 2 kcal/mol

C/C(=C(\N)[OH:3])[NH:1][NH2:2] → CC(C(N)=[O:3])=[NH:1].[NH3:2] (loss of ammonia): broken N1–N2, O3–H4; formed N2–H4; activation energy 24 ± 1 kcal/mol

C/C(NN)=C(\[NH2:1])[OH:2] → C/C(NN)=C(\[NH3+:1])[O-:2] ([1,3] hydrogen shift): broken O2–H3; formed N1–H3; activation energy 42 ± 1 kcal/mol

CC/C(Br)=[C:1](/C(F)=[O:4])[N:2]=[NH:3] → CCC(Br)=[C:1]=C(F)[OH:4].[N:2]#[N:3] (loss of nitrogen): broken C1–N2, N3–H5; formed O4–H5; activation energy 26 ± 1 kcal/mol

CC/[C:1](Br)=C(\N=[NH:2])C(=O)F → CC[C:1]1(Br)C(C(=O)F)=N[NH:2]1 (ring closure (ring of 4)): formed C1–N2; activation energy 42 ± 1 kcal/mol

C[CH2:1]/C(Br)=C(\N=[NH:2])C(=O)F → C/[CH:1]=C(Br)\C(=N/[NH2:2])C(=O)F ([1,5] hydrogen shift): broken C1–H3; formed N2–H3; activation energy 45 ± 1 kcal/mol

O=C(F)/C(N=[NH:2])=C(\Br)C[CH3:1] → O=C(F)C1=C(Br)C[CH2:1][NH2+:2][N-]1 (rearrangement): broken C1–H3; formed C1–N2, N2–H3; activation energy 60 ± 1 kcal/mol